Computed reactions, easiest found (gas phase, no zero-point energy; products apart; closed-shell steps only)

# CSC[C@H](O)[C@H](N)S
  CSC[C@H](O)[C@H]([NH3+])[S-]   activation energy 29 ± 1 kcal/mol, ΔE = +15 ± 1 kcal/mol  ([1,3] hydrogen shift)
# C=C(F)[C@](C)(O)[C@]1(C)[BH2-][NH2+]1
  C=C(F)[C@](C)(O)[C@@H](C)BN   activation energy 49 ± 1 kcal/mol, ΔE = -32 ± 1 kcal/mol
  [BH3-]/[NH+]=C(\C)C(C)(O)C(=C)F   activation energy 60 ± 1 kcal/mol, ΔE = +7 ± 1 kcal/mol
  BN[C@@]1(C)[C@@](C)(O)[C@]1(C)F   activation energy 61 ± 1 kcal/mol, ΔE = -12 ± 1 kcal/mol
  C[C@]1([C@]2(C)[BH2-][NH2+]2)O[C@@]1(C)F   activation energy 73 ± 1 kcal/mol, ΔE = +1 ± 1 kcal/mol
  C#C[C@](C)(O)[C@]1(C)[BH2-][NH2+]1.F   activation energy 86 ± 1 kcal/mol, ΔE = +28 ± 1 kcal/mol  (loss of hydrogen fluoride)
# C=C(N)NC(N)N=O
  C=C(N)[N-]C(N)[NH+]=O   activation energy 40 ± 1 kcal/mol, ΔE = +21 ± 2 kcal/mol  ([1,3] hydrogen shift)
  CC(=N)N.N=CN=O   activation energy 40 ± 1 kcal/mol, ΔE = +10 ± 1 kcal/mol
  C=C([NH-])NC(N)[NH+]=O   activation energy 40 ± 2 kcal/mol, ΔE = +24 ± 2 kcal/mol  ([1,5] hydrogen shift)
  C=C(N)/N=C/N.N=O   activation energy 43 ± 1 kcal/mol, ΔE = +15 ± 2 kcal/mol
  CC1(N)NC(N)=NO1   activation energy 47 ± 1 kcal/mol, ΔE = -40 ± 1 kcal/mol
  C=C([NH3+])[N-]C(N)N=O   activation energy 49 ± 1 kcal/mol, ΔE = +37 ± 1 kcal/mol  ([1,3] hydrogen shift)
  C/C(N)=N/C(N)N=O   activation energy 51 ± 1 kcal/mol, ΔE = -13 ± 1 kcal/mol  ([1,3] hydrogen shift)
  CC(=N)NC(N)N=O   activation energy 54 ± 1 kcal/mol, ΔE = -11 ± 1 kcal/mol  ([1,3] hydrogen shift)
# CC1=NCNOC1
  C/C(CO)=N/C=N   activation energy 60 ± 2 kcal/mol, ΔE = -31 ± 1 kcal/mol
  C=N/C(C)=C\ON   activation energy 63 ± 1 kcal/mol, ΔE = +20 ± 1 kcal/mol
  C/C(C=O)=N/CN   activation energy 63 ± 2 kcal/mol, ΔE = -27 ± 1 kcal/mol
  C=C1CONCN1   activation energy 68 ± 1 kcal/mol, ΔE = +7 ± 1 kcal/mol  ([1,3] hydrogen shift)
  CC1=NC(N)OC1   activation energy 68 ± 1 kcal/mol, ΔE = -42 ± 1 kcal/mol